Computed barriers and reaction energies (gas phase, no zero-point energy; products apart; closed-shell steps only; from a machine-learned potential, ±2 kJ/mol)

C(=[CH2:1])=[CH:2][SiH:3]1CO1>>C([CH3:1])#[CH:2].C1[O+]=[Si-:3]1
broken C2–Si3, Si3–H4; formed C1–H4
barrier 187 kJ/mol; energy change 126 kJ/mol

C=[C:1]=C[SiH:2]1O[CH2:3]1>>C=[C:1]1C=[SiH:2]O[CH2:3]1
broken Si2–C3; formed C1–C3
barrier 195 kJ/mol; energy change -65 kJ/mol

C=C=C[SiH:1]1C[O:2]1>>C=[C-]/C=[Si:1]1/C[OH+:2]1
broken Si1–H3; formed O2–H3
barrier 242 kJ/mol; energy change 133 kJ/mol

C=C=[CH:1][SiH:2]1C[O:3]1>>C=C=[C:1]=[SiH:2]C[OH:3]
broken C1–H4, Si2–O3; formed O3–H4
barrier 258 kJ/mol; energy change 151 kJ/mol

C(=C[SiH:2]1O[CH2:3]1)=[CH2:1]>>C(/C=[SiH:2]\O[CH3:3])#[CH:1]
broken C1–H4, Si2–C3; formed C3–H4
barrier 268 kJ/mol; energy change 35 kJ/mol

CCCOC([OH:1])=[S:2]>>CCCOC(=[O:1])[SH:2]
broken O1–H3; formed S2–H3
barrier 122 kJ/mol; energy change -22 kJ/mol

CCC[O:1][C:2](=S)[OH:3]>>CCC[OH:1].S=[C:2]=[O:3]
broken O1–C2, O3–H4; formed O1–H4
barrier 186 kJ/mol; energy change -14 kJ/mol

CC[CH2:1][O:2]C(O)=[S:3]>>CC[CH2:1][S:3]C(O)=[O:2]
broken C1–O2; formed C1–S3
barrier 225 kJ/mol; energy change -61 kJ/mol

O[C:2](OCC[CH3:1])=[S:3]>>O[C:2]1([SH:3])OCC[CH2:1]1
broken C1–H4; formed C1–C2, S3–H4
barrier 323 kJ/mol; energy change 20 kJ/mol

C/[CH:4]=[C:3](\C#N)C[C:2](N)=[CH2:1]>>C[C@H:4]1[CH2:1][C@:2]2(N)C[C@@:3]21C#N
formed C1–C4, C2–C3
barrier 238 kJ/mol; energy change 58 kJ/mol

C/C=[C:3](\C#[N:4])[CH2:2]C(N)=[CH2:1]>>CC=[C:3]=C=[N:4][CH2:1]C(N)=[CH2:2]
broken C2–C3; formed C1–N4
barrier 272 kJ/mol; energy change 191 kJ/mol

C/C=C(\C#N)CC(=[CH2:1])[NH2:2]>>C/C=C(\C#N)CC([CH3:1])=[NH:2]
broken N2–H3; formed C1–H3
barrier 278 kJ/mol; energy change -13 kJ/mol